Calculated reaction path (electronic energies, gas phase; ±0.7 kcal/mol)

COC[C@@]1(C)CC[C@H]1NCl → COC[C@@]1(C)CC[C@@H](Cl)N1

Start (Å)
C 2.4 -0.9 -1.6
O 1.4 -1.0 -0.7
C 1.1 0.2 -0.1
C -0.2 0.0 0.8
C -0.0 -1.0 1.8
C -0.7 1.4 1.3
C -1.7 1.5 0.1
C -1.5 -0.0 -0.1
N -1.3 -0.4 -1.5
Cl -2.8 -0.5 -2.3
H 2.6 -1.9 -2.0
H 2.1 -0.3 -2.5
H 3.3 -0.5 -1.2
H 1.9 0.5 0.6
H 0.9 1.0 -0.9
H 0.8 -0.8 2.5
H 0.2 -2.0 1.3
H -0.9 -1.1 2.4
H -1.1 1.3 2.3
H 0.1 2.2 1.3
H -1.4 2.1 -0.7
H -2.7 1.8 0.4
H -2.2 -0.6 0.4
H -0.9 -1.4 -1.5

Saddle point (Å), 48.8 kcal/mol above the start
C 2.7 -0.9 -1.6
O 1.6 -1.0 -0.6
C 1.2 0.2 -0.1
C -0.0 0.1 0.7
C 0.0 -1.1 1.7
C -0.7 1.4 1.2
C -1.8 1.4 0.1
C -1.9 -0.0 -0.2
N -1.2 -0.4 -1.2
Cl -3.4 -0.3 -2.3
H 2.9 -1.9 -1.9
H 2.3 -0.3 -2.4
H 3.5 -0.4 -1.1
H 2.0 0.6 0.5
H 1.0 0.9 -0.9
H 0.8 -0.9 2.4
H 0.3 -2.0 1.2
H -0.9 -1.2 2.2
H -1.0 1.3 2.2
H 0.0 2.2 1.1
H -1.5 2.0 -0.7
H -2.8 1.8 0.6
H -2.5 -0.7 0.4
H -1.2 -1.4 -1.3

Product (Å), -39.6 kcal/mol from the start
C 2.8 -0.8 -1.6
O 1.7 -1.0 -0.8
C 1.3 0.2 -0.2
C -0.1 -0.1 0.4
C 0.0 -1.1 1.5
C -0.7 1.2 1.0
C -2.0 1.4 0.2
C -2.3 0.1 -0.3
N -1.0 -0.5 -0.6
Cl -3.4 0.1 -1.7
H 3.1 -1.8 -2.0
H 2.5 -0.2 -2.5
H 3.6 -0.3 -1.1
H 2.0 0.6 0.5
H 1.1 0.9 -1.0
H 0.7 -0.8 2.3
H 0.4 -2.1 1.1
H -0.9 -1.3 2.0
H -0.9 1.1 2.1
H 0.0 2.1 0.8
H -1.8 2.1 -0.7
H -2.8 1.9 0.8
H -2.9 -0.5 0.5
H -1.1 -1.5 -0.8

Bond lengths, start to saddle to product (Å; atoms in order): C4-C8 1.56, 2.10, 2.35; N9-Cl10 1.75, 2.47, 2.67; C4-N9 2.54, 2.34, 1.47; C8-Cl10 2.61, 2.59, 1.79